Calculated reactions, lowest barriers found (gas phase, no zero-point energy; products apart; from a machine-learned potential, ±1.5 kJ/mol)

reaction, reaction energy, barrier (kJ/mol)
C/C=C(\O)S>>CC=C=S.O  69  186
C/C=C(\O)S>>CCC(O)=S  -62  198
C/C=C(\O)S>>CCC(=O)S  -72  240
C/C=C(\O)S>>C=CC(=O)S.[H][H]  85  251